Lowest calculated barriers found (electronic energies, gas phase; relative to separate molecules; closed-shell steps only; from a machine-learned potential, ±4 kJ/mol)

**CC(=O)Oc1ccccn1.NO**

| product | barrier (kJ/mol) | reaction energy (kJ/mol) |
|---|---|---|
| CC(O)(ON)Oc1ccccn1 | 172 | -35 |
| CC(=O)OC1=NC(ON)C=CC1 | 241 | 41 |


**Clc1ccccn1.c1c[nH]cn1**

| product | barrier (kJ/mol) | reaction energy (kJ/mol) |
|---|---|---|
| Cl[C@]12C=C[C@H](C=N1)[C@H]1N=CN[C@H]12 | 152 | 48 |
| Cl[C@]12C=C[C@H](C=N1)[C@@H]1N=CN[C@@H]12 | 153 | 46 |
| ClC1=N[C@H]2C=C[C@@H]1[C@@H]1NC=N[C@@H]12 | 155 | 46 |
| ClC1=N[C@H]2C=C[C@@H]1[C@H]1NC=N[C@H]12 | 160 | 47 |
| Cl[C@]12C=C[C@H](C=N1)[C@H]1NC=N[C@H]12 | 168 | 63 |
| Cl[C@]12N=CC=C[C@H]1[C@H]1C=N[C@@H]2N1 | 186 | 114 |
| ClC1=NC(c2ncc[nH]2)C=CC1 | 231 | 2 |
| Clc1cc(C2C=NCN2)ccn1 | 264 | 20 |
| Cl[C@H]1C=C[C@H](n2ccnc2)C=N1 | 297 | 69 |


**c1c[nH]cn1.c1ccncc1**

| product | barrier (kJ/mol) | reaction energy (kJ/mol) |
|---|---|---|
| C1=C[C@H]2N=C[C@@H]1[C@@H]1N=CN[C@@H]12 | 163 | 50 |
| C1=C[C@H]2[C@@H](C=N1)[C@H]1C=N[C@@H]2N1 | 198 | 117 |
| C1=CC(c2ncc[nH]2)N=CC1 | 223 | 16 |
| C1=CC(c2c[nH]cn2)N=CC1 | 242 | 28 |
| C1=CC(c2ncc[nH]2)C=NC1 | 242 | 27 |
| C1=C[C@H]([C@H]2C=NC=N2)CC=N1 | 258 | 105 |
| C1=NCNC1c1ccccn1 | 267 | 6 |
| C1=NCNC1c1cccnc1 | 274 | 20 |


**CCc1ccccn1.c1c[nH]cn1**

| product | barrier (kJ/mol) | reaction energy (kJ/mol) |
|---|---|---|
| CCC1=N[C@H]2C=C[C@@H]1[C@H]1N=CN[C@H]12 | 163 | 37 |
| CCC1(c2cnc[nH]2)C=CCC=N1 | 215 | 30 |
| CCC1=NC(c2cnc[nH]2)C=CC1 | 215 | 24 |


**N#Cc1ccccn1.c1c[nH]cn1**

| product | barrier (kJ/mol) | reaction energy (kJ/mol) |
|---|---|---|
| N#CC1=C[C@H]2[C@@H](C=N1)[C@H]1C=N[C@@H]2N1 | 186 | 110 |
| N=C(c1ccccn1)C1C=NC=N1 | 197 | 10 |
| N#Cc1cc(C2C=NCN2)ccn1 | 264 | 17 |
| N#Cc1ccc(C2C=NCN2)cn1 | 268 | 19 |


**CN(C)c1ccccn1.c1c[nH]cn1**

| product | barrier (kJ/mol) | reaction energy (kJ/mol) |
|---|---|---|
| CN(C)C1=N[C@H]2C=C[C@@H]1[C@@H]1N=CN[C@@H]12 | 160 | 36 |
| CN(C)C1=C[C@H]2C=CN1[C@@H]1NC=N[C@H]21 | 211 | 123 |


**C=CC(=C)C.COc1ccccn1**

| product | barrier (kJ/mol) | reaction energy (kJ/mol) |
|---|---|---|
| C=C(C)[C@H]1C[C@@H]2C=C[C@@]1(OC)N=C2 | 137 | 24 |
| C=C(C)[C@H]1C[C@H]2C=CN1C(OC)=C2 | 201 | 106 |


**C=CC(=C)C.FCc1ccccn1**

| product | barrier (kJ/mol) | reaction energy (kJ/mol) |
|---|---|---|
| CC1=CC[C@H]2C=NC(CF)=C[C@H]2C1 | 152 | -46 |


**Brc1ccccn1.C=CC(=C)C**

| product | barrier (kJ/mol) | reaction energy (kJ/mol) |
|---|---|---|
| C=C(C)[C@H]1C[C@H]2C=C[C@@H]1C(Br)=N2 | 120 | -15 |
| C=C(C)[C@H]1C[C@@H]2C=C[C@H]1N=C2Br | 121 | -16 |
| C/C=C(\C)Cc1ccnc(Br)c1 | 312 | -101 |
| C/C=C(\C)Cc1cccnc1Br | 314 | -99 |


**C=CC(=C)C.Fc1ccccn1**

| product | barrier (kJ/mol) | reaction energy (kJ/mol) |
|---|---|---|
| C=C[C@]1(C)C[C@]2(F)C=C[C@H]1C=N2 | 132 | 2 |
| C=C(C)[C@H]1C[C@@H]2C=CN1C(F)=C2 | 191 | 94 |
| C=CC(=C)CC1(F)CC=CC=N1 | 224 | 43 |


**C=CC(=C)C.C=Cc1ccccn1**

| product | barrier (kJ/mol) | reaction energy (kJ/mol) |
|---|---|---|
| CC1=CCC(c2ccccn2)CC1 | 84 | -178 |
| C=C[C@]12CC(C)=CC[C@H]1C=CC=N2 | 164 | -26 |
| C=CC(=C)CC1C=C(C=C)N=CC1 | 210 | 38 |


**C=CC(=C)C.Cc1ccccn1**

| product | barrier (kJ/mol) | reaction energy (kJ/mol) |
|---|---|---|
| CC1=CC[C@H]2C=CC=N[C@@]2(C)C1 | 156 | -44 |
| C=CC(=C)C[C@H]1C=CC=N[C@@H]1C | 215 | 51 |
| C=CC(=C)CC1(C)CC=CC=N1 | 218 | 49 |
| CC(C)=CCc1ccnc(C)c1 | 315 | -97 |